Isomers by computed energy, kcal/mol (electronic energies, gas phase; best shapes found; from a machine-learned potential)

C=C(Cl)/C=C/CC < CC[C@H]1[C@H]2C[C@@]12Cl < CCC1C=C1CCl
0.0, 31.0 ± 0.5, 35.7 ± 0.5

---

CCC(C)(C)C1(C)SN1[SiH2]O < CCC(C)(C)C1(C)N=S1O[SiH3] < CCC(C)(C)C1(C)SN1O[SiH3] < C=C(N(S)O[SiH3])C(C)(C)CC
0.0, 55.0 ± 0.8, 61.4 ± 0.8, 69.2 ± 0.8

---

CCC(=O)CCN < C[C@H]1NCC[C@@H]1O < C/C=C(\O)CCN < CCC1(O)CCN1
0.0, 4.3 ± 0.5, 10.9 ± 0.5, 14.4 ± 0.5

---

CC/C=C(\Cl)CCC=O < C=COC(=C)C(Cl)CC < C=CO[C@]1(Cl)C[C@H]1CC
0.0, 16.4 ± 0.6, 26.7 ± 0.6

---

[N-]=[N+]=CCBr < N=N/C=C/Br < N=N/C=C\Br < C=C/N=N\Br < C=C[N+](=[N-])Br
0.0, 7.2 ± 0.3, 8.5 ± 0.3, 10.1 ± 0.3, 17.0 ± 0.3

---

NB1CC(=O)CCC1=O < NB1CC(=O)CC=C1O < C/C=C(/O)B(N)C=C=O < NB1C[C@]2(O)C[C@@H]2C1=O < N=[B-]1CC(=O)CCC1=[OH+]
0.0, 0.5 ± 0.6, 18.0 ± 0.6, 24.2 ± 0.6, 56.6 ± 0.6

---

C=C1C(Cl)=NC(=N)C1F < N=C1C=C(CF)C(Cl)=N1 < C=C(CF)/C(Cl)=N\C#N < N#C/N=C\C(=C\Cl)CF < FCC1=C(Cl)N=C=NC1
0.0, 0.7 ± 0.6, 12.7 ± 0.6, 14.4 ± 0.6, 43.6 ± 0.6

---

C=C=C(N=C)C(=N)Cl < C=N/N=C(/Cl)C#CC < C=C=C=C(Cl)/N=N/C ≈ C=C=C1C(Cl)=NN1C
0.0, 16.0 ± 0.6, 32.8 ± 0.6, 32.8 ± 0.6

---

C#CC1C=NCC1 < C=C1[C@@H]2C=NC[C@H]12 < C=C1[C@@H]2CC=N[C@H]12 < C#CC1[C]NCC1
0.0, 3.2 ± 0.5, 4.1 ± 0.5, 33.4 ± 0.5

---

CCC(=O)OC/C=C\NS < CCC1(O)OCCC=[N+]1[S-] < CCC(=O)N(S)/C=C\CO < CCC1(O)OCC=CN1S
0.0, 5.0 ± 0.7, 6.3 ± 0.7, 7.7 ± 0.7